[1,3] hydrogen shift, calculated barrier and reaction energy (electronic energies, gas phase; closed-shell steps only; ±2 kJ/mol)

barrier, reaction energy in kJ/mol
C#CC[C@@H]1[CH+][C@@H](CO)CC1 | C#CC[C@H]1CC[C@H](C=[OH+])C1 | 37 | -87
CN1C(S)=C=CCC1(C)ON | CN1C(=S)C=CCC1(C)ON | 38 | -237
[BH3-]O/C(C)=[NH+]/CBr | BOC(C)NCBr | 96 | -64
C/C(N)=N\CS | C/C(N)=[NH+]\C[S-] | 130 | 84
NCCCCN[N+](=O)[O-] | NCCCC/N=[N+](\[O-])O | 175 | 45
C/N=C/NC(C)=O | C/N=C/N=C(\C)O | 190 | 60
CO/C=N/CS(C)=O | [CH2-][S+](O)C/N=C/OC | 215 | 123
COCNC(=O)F | COC/N=C(/O)F | 239 | 92
C=CC/C=N/CC(C)(C)C | C=C/C=C/NCC(C)(C)C | 261 | -5
COC/C([SiH3])=N/C(C)C | CO/C=C(\[SiH3])NC(C)C | 263 | 3
C=NCC(N)=O | C=N/C=C(\N)O | 264 | 74
C#CC/N=C/CCl | C#CCN/C=C/Cl | 277 | 20
CC/C=N/N=C=C=C=O | C/C=C/NN=C=C=C=O | 287 | 44
C[SiH]1CCCC(=O)C1 | C[SiH]1CCC=C(O)C1 | 291 | 55
C/N=C/CCO | CN/C=C/CO | 300 | 24